Calculated reaction path (electronic energies, gas phase; ±3 kJ/mol)

NC1(O)OCN1O → C=NO.NC(=O)O (retro-[2+2] cycloaddition)

13
reactant, positions in Å
N -0.53 0.59 1.79
C -0.43 0.43 0.41
O -0.31 1.67 -0.16
O -1.50 -0.38 -0.08
C -0.60 -1.10 -0.91
N 0.55 -0.58 -0.17
O 1.46 0.04 -1.08
H 0.15 1.24 2.15
H -0.50 -0.30 2.27
H 0.32 1.59 -0.89
H -0.74 -2.18 -0.83
H -0.61 -0.77 -1.95
H 2.32 -0.14 -0.69

13
transition state, 105 kJ/mol above the reactant
N -1.00 0.75 1.63
C -0.07 0.67 0.69
O 1.15 0.51 1.11
O -0.38 1.21 -0.50
C -0.39 -0.02 -1.41
N 0.06 -1.09 -0.66
O 1.56 -0.99 -0.76
H -0.80 0.43 2.56
H -1.95 0.94 1.35
H 1.62 -0.04 0.39
H 0.21 0.27 -2.28
H -1.44 -0.15 -1.66
H 1.82 -1.89 -0.60

13
product, -138 kJ/mol relative to the reactant
N -0.44 2.05 2.04
C -0.19 1.23 0.99
O 0.55 0.18 1.36
O -0.58 1.43 -0.15
C -0.43 -1.18 -2.11
N 0.45 -2.02 -1.75
O 1.31 -1.44 -0.79
H -0.22 1.75 2.96
H -1.10 2.79 1.90
H 0.75 -0.34 0.57
H -0.49 -0.17 -1.71
H -1.14 -1.54 -2.85
H 1.92 -2.16 -0.60

Bond lengths, start to saddle to product (Å; atoms in order): C2–N6 1.52, 2.22, 4.30; O4–C5 1.42, 1.53, 3.27


OCC1=C=NC(=S)CO1 → C=C([S-])[N+]#CC(=O)CO (ring opening)

14
reactant, positions in Å
O 0.23 2.48 0.52
C 1.11 1.72 -0.29
C 0.66 0.31 -0.39
C 0.46 -0.50 -1.46
N -0.15 -1.59 -1.58
C -1.14 -1.67 -0.57
S -2.66 -2.18 -0.76
C -0.56 -1.27 0.80
O 0.61 -0.42 0.77
H 0.31 2.16 1.42
H 2.13 1.76 0.10
H 1.10 2.16 -1.28
H -0.26 -2.18 1.33
H -1.34 -0.77 1.35

14
transition state, 92 kJ/mol above the reactant
O 0.34 2.64 0.51
C 0.92 1.82 -0.46
C 0.69 0.36 -0.20
C 0.80 -0.64 -1.23
N -0.01 -1.58 -1.31
C -1.13 -1.69 -0.45
S -2.68 -1.65 -0.96
C -0.67 -1.69 0.89
O 0.46 -0.07 0.95
H 0.44 2.21 1.36
H 2.01 1.97 -0.54
H 0.49 2.07 -1.43
H 0.19 -2.30 1.16
H -1.36 -1.41 1.67

14
product, -21 kJ/mol relative to the reactant
O 0.83 3.40 -0.36
C 0.52 2.05 -0.52
C 0.97 1.25 0.67
C 0.55 -0.17 0.58
N -0.07 -1.10 0.28
C -1.06 -2.01 -0.23
S -2.20 -1.14 -1.13
C -0.84 -3.30 0.12
O 1.57 1.68 1.61
H 1.31 3.50 0.47
H 1.00 1.62 -1.41
H -0.56 1.89 -0.64
H -0.00 -3.57 0.75
H -1.52 -4.06 -0.22

Bond lengths, start to saddle to product (Å; atoms in order): C8–O9 1.44, 1.98, 5.73


CN(C)CC(N)(C#N)C(F)F → CN(C)CC([NH3+])(C#N)[C-](F)F ([1,3] hydrogen shift)

22
reactant, positions in Å
C 1.25 0.04 0.56
N 1.88 0.01 1.87
C 1.77 -1.10 -0.22
N 2.17 -2.03 -0.78
C -0.29 -0.03 0.61
C 1.76 1.34 -0.09
F 1.28 1.51 -1.33
F 1.30 2.38 0.66
N -0.91 -0.25 -0.68
C -1.86 0.78 -1.03
C -1.49 -1.58 -0.81
H 1.46 0.72 2.46
H 1.74 -0.88 2.32
H -0.64 0.90 1.06
H -0.54 -0.84 1.31
H 2.84 1.37 -0.10
H -2.74 0.79 -0.37
H -2.21 0.63 -2.05
H -1.38 1.76 -0.99
H -2.33 -1.73 -0.11
H -0.74 -2.33 -0.61
H -1.85 -1.72 -1.82

22
transition state, 300 kJ/mol above the reactant
C 1.22 0.05 0.36
N 1.99 0.20 1.65
C 1.76 -1.11 -0.34
N 2.21 -2.06 -0.82
C -0.28 -0.12 0.61
C 1.78 1.40 -0.26
F 1.46 1.46 -1.58
F 0.94 2.37 0.35
N -0.96 -0.33 -0.65
C -1.71 0.83 -1.09
C -1.76 -1.54 -0.67
H 1.44 0.69 2.35
H 2.39 -0.65 2.03
H -0.64 0.78 1.13
H -0.45 -0.97 1.28
H 2.70 0.91 1.18
H -2.57 1.04 -0.43
H -2.08 0.66 -2.10
H -1.07 1.71 -1.10
H -2.60 -1.50 0.05
H -1.14 -2.40 -0.43
H -2.17 -1.68 -1.67

22
product, 299 kJ/mol relative to the reactant
C 1.24 0.10 0.32
N 1.96 0.22 1.64
C 1.83 -1.03 -0.39
N 2.33 -1.95 -0.87
C -0.25 -0.15 0.58
C 1.77 1.47 -0.26
F 1.32 1.59 -1.55
F 0.94 2.39 0.47
N -0.94 -0.40 -0.67
C -1.66 0.77 -1.15
C -1.81 -1.56 -0.60
H 1.40 0.78 2.28
H 2.25 -0.66 2.06
H -0.65 0.73 1.11
H -0.36 -1.02 1.23
H 2.76 0.83 1.30
H -2.52 1.02 -0.51
H -2.03 0.57 -2.16
H -0.99 1.62 -1.20
H -2.63 -1.44 0.12
H -1.23 -2.44 -0.33
H -2.25 -1.73 -1.58

Changing bonds at start, saddle and product (Å; atoms numbered as listed): C6–H16 1.09, 1.78, 1.96; N2–H16 2.58, 1.11, 1.06